Reactions found by calculation (gas phase, no zero-point energy; relative to separate molecules)

O=[C:1](/N=[CH:2]/Cl)[O:3]/C(CCl)=[CH:4]/O>>O=[C:1]=N[C@H:2](Cl)[C@@H:4](O)C(CCl)=[O:3]
broken C1-O3; formed C2-C4
Ea = 27.4 ± 0.8 kcal/mol   ΔE -17.5 ± 0.8 kcal/mol

S=C=[C:1]=[CH:2][CH2:3][Cl:4]>>S=C=[C:1]1[CH:2]([Cl:4])[CH2:3]1
broken C3-Cl4; formed C1-C3, C2-Cl4
Ea = 52.8 ± 2.0 kcal/mol   ΔE +6.2 ± 0.4 kcal/mol

C(=C=[S:1])=C[CH2:2][Cl:3]>>C(#C[S:1][Cl:3])C=[CH2:2]
broken C2-Cl3; formed S1-Cl3
Ea = 54.0 ± 2.0 kcal/mol   ΔE +5.9 ± 0.4 kcal/mol

S=C=[C:1]=C[CH2:2][Cl:3]>>S=C=[C:1](C=[CH2:2])[Cl:3]
broken C2-Cl3; formed C1-Cl3
Ea = 54.6 ± 2.1 kcal/mol   ΔE -8.7 ± 0.4 kcal/mol

Cl[CH2:2]C=C=C=[S:1]>>Cl/[CH:2]=C/C#C[SH:1]
broken C2-H3; formed S1-H3
Ea = 56.7 ± 0.4 kcal/mol   ΔE +1.5 ± 0.4 kcal/mol

C/C([SH:1])=[CH:2]\O.FC(P)N[C:4]#[CH:3]>>CC(=[S:1])[C@@H:2](O)/[CH:3]=[CH:4]/N[C@H](F)P
broken S1-H5; formed C2-C3, H5-C4
Ea = 20.6 ± 0.8 kcal/mol   ΔE -47.0 ± 0.8 kcal/mol

C/[C:1](S)=[CH:2]\O.FC(P)[NH:4]C#[CH:3]>>C[C@@:1](S)([CH2:2]O)[CH:3]=C=[N:4][C@H](F)P
broken N4-H5; formed C1-C3, C2-H5
Ea = 31.9 ± 0.8 kcal/mol   ΔE -34.7 ± 0.8 kcal/mol

COC[O:1]C[CH:2]1C[O+:3]1C(C)(C)C>>COC[O+:1]1C[CH:2]1C[O:3]C(C)(C)C
broken C2-O3; formed O1-C2
Ea = 22.3 ± 0.5 kcal/mol   ΔE +5.8 ± 0.5 kcal/mol

C#CC1C[C:3]1=[CH2:4].NCC(=[CH2:1])[OH:2]>>C#C[C@@H]1C[C@:3]1([CH2:1]C(CN)=[O:2])[CH3:4]
broken O2-H5; formed C1-C3, H5-C4
Ea = 25.7 ± 0.8 kcal/mol   ΔE -46.9 ± 0.8 kcal/mol

S=C(Br)S[C@@H:1]1[C@H:2]2[S:3][C@@:4]12Br>>S=C(Br)S/[CH:1]=[C:4](\Br)[CH:2]=[S:3]
broken C1-C2, S3-C4
Ea = 29.4 ± 0.6 kcal/mol   ΔE -31.0 ± 0.7 kcal/mol

S=C(Br)S[C@@H:1]1[C@H:2]2[S:3][C@@:4]12Br>>S=C(Br)S/[CH:1]=[CH:2]\[C:4](Br)=[S:3]
broken C1-C4, C2-S3
Ea = 32.0 ± 2.1 kcal/mol   ΔE -31.0 ± 0.7 kcal/mol

S=C(Br)S[C@@H]1[C@H:1]2[S:2][C@@:3]12[Br:4]>>S=C(Br)SC1[CH:1]=[C:3]1[S:2][Br:4]
broken C1-S2, C3-Br4; formed S2-Br4
Ea = 58.1 ± 2.1 kcal/mol   ΔE +0.8 ± 0.7 kcal/mol

S=C(Br)S[C@H:1]1[C@@]2(Br)[C@@H:2]1[S:3]2>>S=C(Br)S[C:1]1=[CH:2]C1(Br)[SH:3]
broken C1-H4, C2-S3; formed S3-H4
Ea = 66.8 ± 2.1 kcal/mol   ΔE +2.7 ± 0.7 kcal/mol